Computed reactions, easiest found (gas phase, no zero-point energy; reactants and products apart; closed-shell steps only)

Start: OC[C@@H]1SN=C[C@H]1O

| product | barrier (kcal/mol) | reaction energy (kcal/mol) | kind |
|---|---|---|---|
| O[C@@H]1[C@@H]2NS[C@H]1CO2 | 56.6 ± 0.6 | 3.4 ± 0.6 |  |
| OCC1[SH+][N-]C=C1O | 58.8 ± 0.6 | 44.7 ± 0.6 | hydrogen shift |
| O.OCc1ccns1 | 62.2 ± 0.6 | -8.7 ± 0.6 | loss of water |
| C=C1SN=CC1O.O | 70.0 ± 0.6 | 12.7 ± 0.6 | loss of water |
| OC[C@@H]1SN[C@H]2O[C@@H]12 | 75.2 ± 0.6 | 20.2 ± 0.6 |  |
| O/C=C/C(O)/C=N\S | 77.4 ± 0.6 | 21.9 ± 0.6 |  |
| O=C/C=N\SCCO | 92.3 ± 0.6 | 20.9 ± 0.6 |  |
| C=O.OC1C=NSC1 | 95.8 ± 0.6 | 21.3 ± 0.6 | loss of formaldehyde |

---

Start: C[C@@H]1C[C@@](O)(OCO)[C@H]1C

| product | barrier (kcal/mol) | reaction energy (kcal/mol) | kind |
|---|---|---|---|
| C=O.C[C@@H]1CC(=O)[C@H]1C.O | 39.7 ± 0.4 | 23.4 ± 0.4 |  |
| C[C@@H]1CC(=O)[C@H]1C.OCO | 47.8 ± 0.4 | 9.4 ± 0.4 |  |
| C=O.C[C@@H]1CC(O)(O)[C@H]1C | 48.1 ± 0.4 | 15.6 ± 0.4 | loss of formaldehyde |
| CC(C)C(C)C(=O)OCO | 68.9 ± 0.4 | -28.1 ± 0.4 |  |
| C/C=C(/O)OCO.C=CC | 74.8 ± 2.0 | 28.2 ± 0.4 | retro-[2+2] cycloaddition |
| CCC(C)CC(=O)OCO | 76.1 ± 0.4 | -23.5 ± 0.4 |  |
| C[C@H](CO)[C@H](C)CC(=O)O | 95.8 ± 0.4 | -28.1 ± 0.4 |  |

---

Start: C=C=C(C)OCOCCC

| product | barrier (kcal/mol) | reaction energy (kcal/mol) | kind |
|---|---|---|---|
| C=C(COCCC)C(C)=O | 58.3 ± 0.4 | -30.2 ± 0.4 | [1,3] shift of a group |
| C=C=C=C.CCCOCO | 79.0 ± 0.6 | 27.1 ± 0.5 |  |
| C=C=C(C)CCCOCO | 102.0 ± 0.4 | -6.4 ± 0.4 |  |

---

Start: CCCCC(N)/C=C(\C)Br

| product | barrier (kcal/mol) | reaction energy (kcal/mol) | kind |
|---|---|---|---|
| C=C(Br)/C=C\CCCC.N | 53.7 ± 0.7 | 16.8 ± 0.7 | loss of ammonia |

---

Start: C1OCPO1.CSN1C2=CC21

| product | barrier (kcal/mol) | reaction energy (kcal/mol) | kind |
|---|---|---|---|
| CS[NH+]1[C-]2C1C2P1COCO1 | 33.9 ± 0.9 | -17.6 ± 0.8 | addition |

---

Start: CSN(O)C(C)C(C)C

| product | barrier (kcal/mol) | reaction energy (kcal/mol) | kind |
|---|---|---|---|
| CS/N=C(/C)C(C)C.O | 48.3 ± 0.6 | -31.5 ± 0.6 | loss of water |
| CC(C)C(C)N=O.CS | 52.9 ± 2.1 | 15.3 ± 0.6 | loss of methanethiol |
| C=CC(C)C.CSNO | 74.7 ± 0.7 | 21.9 ± 0.6 |  |
| CCC(C)(C)N(O)SC | 95.2 ± 0.6 | 0.3 ± 0.6 |  |